Lowest calculated barriers found (gas phase, electronic energies; relative to separate molecules; products apart, ions in contact; closed-shell steps only)

reaction, barrier, reaction energy (kcal/mol)
CO[C@@](C)(N)[C@H](S)CCl >> CC(=N)C(S)CCl.CO  52.8 ± 0.7  +12.2 ± 0.7
CO[C@@](C)(N)[C@H](S)CCl >> C=C(S)C(C)(N)OC.Cl  62.6 ± 0.6  +16.4 ± 0.6
CO[C@@](C)(N)[C@H](S)CCl >> C.COC(=[NH2+])C([S-])CCl  69.3 ± 0.6  +24.3 ± 0.6
CO[C@@](C)(N)[C@H](S)CCl >> COC(C)N.S=CCCl  74.2 ± 0.6  +25.0 ± 0.6
CO[C@@](C)(N)[C@H](S)CCl >> C=C(OC)C(S)CCl.N  74.9 ± 0.6  +15.0 ± 0.6
CO[C@@](C)(N)[C@H](S)CCl >> COC(C)(N)/C=C/Cl.S  75.9 ± 0.6  +21.4 ± 0.6
CO[C@@](C)(N)[C@H](S)CCl >> CCl.COC(C)(N)C=S  87.8 ± 0.6  +23.0 ± 0.6
NNCOCS.O=C1N[C@@H]2O[C@H]12 >> O=C1CC([O-])N1.[NH2+]=NCOCS  44.2 ± 2.2  +17.8 ± 2.2
CC[C@@]1(Cl)CC=C[C@@H]1C >> CCC1=CC=CC1C.Cl  47.4 ± 0.6  +14.5 ± 0.6
O=C/C=C/OCC=S >> C=CSC(C=O)C=O  27.0 ± 0.6  -7.2 ± 0.6
O=C/C=C/OCC=S >> C=CS.O=C=CC=O  45.4 ± 0.6  +4.7 ± 0.6
O=C/C=C/OCC=S >> O=C/C=C/O/C=C/S  57.7 ± 0.6  +0.5 ± 0.6
O=C/C=C/OCC=S >> O/C=C\[C@@H]1O[C@@H]1C=S  64.3 ± 0.6  +9.4 ± 0.6
O=C/C=C/OCC=S >> OC=C=COCC=S  66.5 ± 0.6  +26.9 ± 0.6
CC(F)(CPO)ON >> C=C(CPO)ON.F  44.6 ± 0.6  +22.4 ± 0.6
CC(F)(CPO)ON >> C/C(=C/PO)ON.F  69.1 ± 0.6  +22.2 ± 0.6
CC(F)(CPO)ON >> C=C(F)CPO.NO  76.2 ± 0.6  +27.9 ± 0.6
CC(F)(CPO)ON >> CC(C)(F)ON.O=P  76.8 ± 0.6  +25.3 ± 0.6
COC1(O)OCON=C1N=S >> COC(=O)OCON=C=NS  31.5 ± 2.2  -16.9 ± 2.1
COC1(O)OCON=C1N=S >> CO.O=C1OCON=C1N=S  45.2 ± 2.1  +9.3 ± 2.1
COC1(O)OCON=C1N=S >> C=O.O=C1OCON/C1=N/S  52.6 ± 2.2  -11.8 ± 2.1